Calculated reaction energies (gas phase, no zero-point energy; products apart; ±2 kJ/mol)

CO[C@H]1C=CCN[C@H]1O
- COC(C=O)/C=C\CN: ΔE = 51 kJ/mol
- C=O.OC1C=CCCN1: ΔE = 41 kJ/mol
- CO[C@H]1C[C@@H]2CN[C@H]1O2: ΔE = -10 kJ/mol
- COC/C=C\CNC=O: ΔE = -10 kJ/mol


O=C1[C@H](F)N2N[C@H]12
- [O-]C1=C[NH+]=NC1F: ΔE = -93 kJ/mol
- N=CC(=O)/N=C/F: ΔE = -214 kJ/mol
- O=CC1[N-]/[N+]1=C\F: ΔE = 91 kJ/mol
- [O-]C1=C2[NH2+]N2C1F: ΔE = 201 kJ/mol